Computed reactions and their energies (gas phase, no zero-point energy; relative to separate molecules; products apart, ions in contact; closed-shell steps only; from a machine-learned potential)

CC1(N)CC[NH:3][P:2]1[CH3:1] → CC(N)(CC[NH2:3])[P:2]=[CH2:1] (rearrangement): broken C1–H4, P2–N3; formed N3–H4; ΔE = +30.6 ± 0.6 kcal/mol

CP1NC[CH2:1][C:2]1(C)[NH2:3] → CP1NC[CH:1]=[C:2]1C.[NH3:3] (loss of ammonia): broken C1–H4, C2–N3; formed N3–H4; ΔE = +12.6 ± 0.6 kcal/mol

CP1NCC[C:1]1([CH3:2])[NH2:3] → CP1NCC[C:1]1=[CH2:2].[NH3:3] (loss of ammonia): broken C1–N3, C2–H4; formed N3–H4; ΔE = +17.3 ± 0.6 kcal/mol

CP1C(C)(N)[CH2:3][CH2:2][NH:1]1 → CP(C(C)(N)[CH:3]=[CH2:2])[NH2:1] (rearrangement): broken N1–C2, C3–H4; formed N1–H4; ΔE = +10.1 ± 0.6 kcal/mol

C[P:1]1NCC[C:2]1(C)[NH2:3] → C[P:1]1([NH2:3])=[C:2](C)CCN1 ([1,2] shift of a group): broken C2–N3; formed P1–N3; ΔE = +15.0 ± 0.6 kcal/mol

CP1NC[CH2:1][C:2]1(C)[NH2:3] → CP(NC[CH3:1])[C:2](C)=[NH:3] (rearrangement): broken C1–C2, N3–H4; formed C1–H4; ΔE = +10.8 ± 0.6 kcal/mol

Nc1ccc(C/C([O-])=[CH:2]\C(=O)[CH3:1])cc1 → Nc1ccc(CC(=O)[CH2:2]C([O-])=[CH2:1])cc1 ([1,3] hydrogen shift): broken C1–H3; formed C2–H3; ΔE = +19.0 ± 1.0 kcal/mol

C=C(CF)[N:1]=[NH:2].NC1CC([OH:4])=[CH:3]1 → C=C(CF)[NH:1][NH:2][C@@H:3]1C(=[O:4])C[C@H]1N (addition): broken O4–H5; formed N1–H5, N2–C3; ΔE = -28.7 ± 0.8 kcal/mol

CN(SO)/C(P)=N/[P:1]([OH:2])[Br:3] → CN(SO)/C(P)=N/[P:1]=[O:2].[BrH:3] (loss of hydrogen bromide): broken P1–Br3, O2–H4; formed Br3–H4; ΔE = +30.3 ± 0.7 kcal/mol

CN(SO)/C(=N/[P:2](O)[Br:3])[PH2:1] → CN(SO)C(/N=[P:2]/O)=[PH:1].[BrH:3] (loss of hydrogen bromide): broken P1–H4, P2–Br3; formed Br3–H4; ΔE = +39.3 ± 0.7 kcal/mol

C[N:1](/C(P)=N/P(O)Br)[S:2]O → C/[N:1]=C(/P)N=P(=[OH+])Br.O[S-:2] (dissociation): broken N1–S2; ΔE = +58.4 ± 2.1 kcal/mol